Easiest reactions found, calculated (gas phase, electronic energies; products apart, ions in contact)

product, reaction energy, barrier (kcal/mol)

From C=C(O)N(C)NON
C=C(O)[N+](C)=N.N[O-]	+16.4 ± 2.1	21.8 ± 2.1  (dissociation)
C=C=O.CNNON	+19.2 ± 0.6	42.5 ± 0.6  (loss of ketene)
CC(=O)N(C)NON	-20.9 ± 0.6	46.8 ± 0.6  ([1,3] hydrogen shift)